Calculated barriers (electronic energies, gas phase; relative to separate molecules; closed-shell steps only; from a machine-learned potential)

CC(=O)CCO.[N-]=[N+]=N

| product | barrier (kJ/mol) |
|---|---|
| CC(O)(CCO)N=[N+]=[N-] | 95 ± 3 |
| CC1(CCO)N=NNO1 | 177 ± 3 |


CC(=O)CC(C)=O.c1ccoc1

| product | barrier (kJ/mol) |
|---|---|
| CC(=O)/C=C(\C)OC1CC=CO1 | 182 ± 2 |
| CC(=O)C[C@H]1C=CO[C@H]1C(C)=O | 310 ± 2 |
| CC(=O)C[C@](C)(O)[C@H]1C=C=CO1 | 365 ± 2 |
| CC(=O)C[C@H](C)O[C@@H]1C=C=CO1 | 499 ± 3 |


CC=O.CN(C)C

| product | barrier (kJ/mol) |
|---|---|
| CCO.[CH]N(C)C | 219 ± 2 |
| COC(C)N(C)C | 255 ± 2 |
| CC(O)CN(C)C | 310 ± 2 |
| C.CN(C)CC=O | 362 ± 2 |
| C.CC(=O)N(C)C | 377 ± 2 |


O=CCc1ccco1.Oc1ccccc1

| product | barrier (kJ/mol) |
|---|---|
| O[C@@]12C=C[C@@H](C=C1)[C@H](Cc1ccco1)O2 | 145 ± 3 |


CC(=O)c1ccco1.P

| product | barrier (kJ/mol) |
|---|---|
| CC(=O)C1(P)C=CCO1 | 187 ± 3 |
| CC(O)(P)c1ccco1 | 193 ± 3 |
| CC(=O)[C@H]1OC=C[C@@H]1P | 216 ± 9 |
| CC(=O)C1(P)CC=CO1 | 221 ± 3 |
| CC(=O)C1=CCC(P)O1 | 238 ± 3 |
| CC(OP)c1ccco1 | 279 ± 3 |


CC(=O)C(C)(C)C.c1ccncc1

| product | barrier (kJ/mol) |
|---|---|
| C=C(OC1C=CC=CN1)C(C)(C)C | 165 ± 4 |
| CC(C)(C)[C@]1(C)O[C@H]2C=C[C@@H]1N=C2 | 195 ± 4 |
| C=C(OC1C=CC=NC1)C(C)(C)C | 256 ± 4 |
| C=C(OC1CC=CC=N1)C(C)(C)C | 260 ± 4 |


FC(F)/C=C\Cc1cccs1

| product | barrier (kJ/mol) |
|---|---|
| FC(F)[C@@H]1[C@H]2C=C[C@]3(C[C@H]13)S2 | 267 ± 3 |
| FC(F)/C=C\C=C1\CC=CS1 | 374 ± 3 |
| C=C=CC(=S)C/C=C\C(F)F | 446 ± 3 |
| FC(F)C1CCc2sccc21 | 452 ± 3 |


CS(=O)C/C=C/C1CC1

| product | barrier (kJ/mol) |
|---|---|
| [CH2-][S+](O)C/C=C/C1CC1 | 214 ± 3 |
| C=C/C=C\CCS(C)=O | 253 ± 9 |
| CS(=O)/C=C/CC1CC1 | 345 ± 3 |
| C[S+]1[CH-]CC(C2CC2)O1 | 377 ± 3 |
| C#CC1CC1.[CH2-][S+](C)O | 408 ± 3 |


C=CNC(N=C)C(C)=O

| product | barrier (kJ/mol) |
|---|---|
| CC(=O)/C=N/CCC=N | 146 ± 3 |
| C=NC(/[NH+]=C\C)=C(\C)[O-] | 170 ± 3 |
| C=N/C=C(\C)OCC=N | 224 ± 3 |
| CC(=O)C1N=CCCN1 | 238 ± 3 |
| C=CNC1NCOC1=C | 247 ± 3 |
| C=N[C@H]1N=CC[C@]1(C)O | 274 ± 3 |
| C=NC(/N=C/C)C(C)=O | 291 ± 3 |
| C=NC1NCCOC1=C | 295 ± 3 |


CC(=O)C#N.CP(C)C

| product | barrier (kJ/mol) |
|---|---|
| CP(C)CC(C)(O)C#N | 320 ± 3 |
| CP(C)OC(C)(C)C#N | 334 ± 3 |


C=NNC(O)C1CC1

| product | barrier (kJ/mol) |
|---|---|
| CN=N.O=CC1CC1 | 175 ± 2 |
| C=NN.O=CC1CC1 | 207 ± 2 |
| C=N/N=C/C1CC1.O | 225 ± 2 |
| C=NNC=C1CC1.O | 272 ± 2 |
| C1CC1.C=N/N=C\O | 387 ± 2 |


C=CCC=O.CO

| product | barrier (kJ/mol) |
|---|---|
| C=CCC(O)OC | 126 ± 1 |
| COC1CCCO1 | 258 ± 2 |
| C=CC.COC=O | 272 ± 1 |